[3+2] cycloaddition: 6 computed examples (electronic energies, gas phase; relative to the pair in contact; closed-shell steps only; from a machine-learned potential, ±0.9 kcal/mol)

(barrier, reaction energy; kcal/mol)
O=[N+]([O-])/C=C/c1ccncc1.[N-]=[N+]=[N-] → [O-]N([O-])[C@H]1N=[N+]=N[C@@H]1c1ccncc1: 11, -9
O=[N+]([O-])/C=C/CO.[N-]=[N+]=[N-] → [O-]N([O-])[C@H]1N=[N+]=N[C@@H]1CO: 16, -5
N#CC/C=C/[N+](=O)[O-].[N-]=[N+]=[N-] → [O-]N([O-])/C=C/CC1=NN=[N+]=N1: 28, -21
O=[N+]([O-])/C=C/c1ccncc1.[N-]=[N+]=[N-] → [O-]N([O-])/C=C/[C@]12C=CN=C[C@H]1N=[N+]=N2: 31, 27
O=[N+]([O-])/C=C/c1ccncc1.[N-]=[N+]=[N-] → [O-]N([O-])/C=C/C1=CC=N[C@H]2N=[N+]=N[C@@H]12: 37, 30
N#C/C=C/[N+](=O)[O-].O=P([O-])(O)O → N#C/C=C/N1OOP([O-])(O)(O)O1: 70, 70